[4+2] cycloaddition, calculated (electronic energies, gas phase; relative to separate molecules; closed-shell steps only; ±4 kJ/mol)

(barrier, reaction energy; kJ/mol)
C/C=C\N=O.C=c1ooc(=S)c1=C → C[C@H]1Cc2c(ooc2=S)C[C@H]1N=O: 55, -226
BrCN=C1CC1.C=C(F)C(=S)Cl → FC1=C(Cl)SN(CBr)C2(CC2)C1: 64, -164
C=P.Cc1ccc(C[Si](C)(C)Cl)cc1 → CC1=C[C@H]2PC[C@@H]1C=C2C[Si](C)(C)Cl: 80, -40
C=P.C[Si](C)(Cl)Cc1ccc(C(F)(F)F)cc1 → C[Si](C)(Cl)C[C@@]12C=C[C@@](C(F)(F)F)(C=C1)PC2: 82, -20
C#CC(=C)O.O=C=CC(Br)Br → O=C1CC(O)=C=CC1C(Br)Br: 103, -120
C#CC(=C)SN.O=CPF → NSC1=C=CC(PF)OC1: 108, -28
C=C/C=C/OC.C[Si](C)(Cl)CC=O → CO[C@H]1C=CC[C@H](C[Si](C)(C)Cl)O1: 110, -109
C=C(F)N=C=O.CC1C=CN=N1 → C[C@H]1[C@H]2C=NN1C[C@]2(F)N=C=O: 120, -94
CC(C#N)CP.NC#CC#CO → CC(CP)C1=NC(O)=C=C=C1N: 122, -150
C=C=C/C=C/N.CC(C=O)NN → C=C1C=C[C@H](N)[C@H]([C@@H](C)NN)O1: 122, -149
N=CC=C=CO.O=C(Cl)/N=N\Br → OC=C=CC1NN(Br)N=C(Cl)O1: 147, 29
C#CCC[Si](C)(C)Cl.c1ccncc1 → C[Si](C)(Cl)CCC1=C[C@H]2C=C[C@@H]1N=C2: 147, -57
C#N.C[Si](C)(Cl)Cc1ccc(F)cc1 → C[Si](C)(Cl)CC1=C[C@H]2N=C[C@@H]1C=C2F: 201, 101
C=CC(=C)OC.C[Si](C)(Cl)CC(N)=O → COC1=CCC(N)(C[Si](C)(C)Cl)OC1: 209, 1
C=CC1CN1O.O=C1C=COC1 → ON1C[C@H]1[C@H]1C[C@@H]2C=C(CO2)O1: 251, 196